[4+2] cycloaddition, calculated (gas phase, no zero-point energy; relative to separate molecules; ±4 kJ/mol)

reaction energy in kJ/mol
ClC/C=C\Br.Oc1ccccc1 → OC1=C[C@@H]2C=C[C@H]1[C@@H](Br)[C@H]2CCl: -5
C#CC(Cl)CO.C=CC(=N)CF → OCC(Cl)C1=CCC=C(CF)N1: -247
C=C(N)[SiH3].C=N/C(Cl)=C\F → N[C@@]1([SiH3])CN=C(Cl)[C@H](F)C1: -201
C=CO.O=C(O)/C=C/CCl → OC1=C[C@@H](CCl)C[C@H](O)O1: -73
Cl/C=C/CCl.Oc1ccccc1 → OC1=C[C@@H]2C=C[C@H]1[C@@H](CCl)[C@@H]2Cl: -11
C1=CCC=C1.CC/C=C/CCl → CC[C@@H]1[C@@H](CCl)[C@@H]2C=C[C@H]1C2: -119
C#N.ClC/C=C/c1ccncc1 → ClC[C@@H]1C=N[C@@H]2C=NC=CC2=C1: 18
C=CC(=C)C.CS/C=C/CCl → CS[C@@H]1CC(C)=CC[C@H]1CCl: -185
C/C(C=O)=C/O.CCB(C)C=O → CCB(C)[C@@H]1OC=C(C)[C@@H](O)O1: -63
ClC/C=C/c1cccs1.O=CO → O[C@@H]1O[C@@H](CCl)C=C2SC=C[C@H]21: 42